Calculated relative energies of isomers, eV (electronic energies, gas phase; best shapes found; ±0.03 eV)

| isomer | energy |
|---|---|
| C[C@@]12SC(=S)[C@@H]1[C@H]2F | 0.00 |
| C[C@@H]1SC(=C=S)[C@H]1F | 0.04 |
| CC(F)/C=C1/SC1=S | 0.08 |
| C[C@@H]1SC2=C(S2)[C@H]1F | 1.32 |